Calculated reactions, lowest barriers found (gas phase, electronic energies; reactants and products apart; closed-shell steps only; from a machine-learned potential)

CSC1(O)CC[SiH2]C1

| product | reaction energy (kJ/mol) | barrier (kJ/mol) |
|---|---|---|
| CS.O=C1CC[SiH2]C1 | +55 ± 2 | 195 ± 2 |
| C=C(CC[SiH2]O)SC | -66 ± 2 | 201 ± 2 |
| CS.OC1=C[SiH2]CC1 | +76 ± 2 | 259 ± 2 |
| CS.OC1=CC[SiH2]C1 | +88 ± 2 | 260 ± 2 |
| CSC1=CC[SiH2]C1.O | +57 ± 2 | 277 ± 2 |
| CSC1=C[SiH2]CC1.O | +55 ± 2 | 277 ± 2 |
| CC[SiH2]CC(=O)SC | -21 ± 2 | 358 ± 2 |

---

C#CC(N)CS.C1SC2=C1[SiH2]2

| product | reaction energy (kJ/mol) | barrier (kJ/mol) |
|---|---|---|
| NC(=C=C[C@]12CS[C@H]1[SiH2]2)CS | -221 ± 3 | 82 ± 3 |

---

COC/C(C)=C\NN

| product | reaction energy (kJ/mol) | barrier (kJ/mol) |
|---|---|---|
| CO/C=C(\C)C=N.N | -76 ± 2 | 218 ± 9 |

---

CCC(O)C(=N)ON

| product | reaction energy (kJ/mol) | barrier (kJ/mol) |
|---|---|---|
| CC[C@H]1O[C@]1(N)ON | +82 ± 2 | 170 ± 2 |
| C/C=C/C(=N)ON.O | +52 ± 2 | 331 ± 2 |
| CCC(O)[C]N.N=O | +305 ± 2 | 335 ± 2 |